Isomers by computed energy, kJ/mol (gas phase, electronic energies; best shapes found; ±2 kJ/mol)

C=C(C=O)CC(C)C(C)=O < CCC(C)CC(=C=O)C=O < C[C@H]1CC(=C=O)CO[C@H]1C < C=CC(C)CC(=C=O)CO
0, 10, 30, 99

C=NC(=O)CC(=O)OCN < C=N/C(=C/C(=O)O)OCN < C=N/C(O)=C\C(=O)OCN < C=NC(=O)/C=C(/O)OCN
0, 46, 60, 77